Calculated reaction energies (electronic energies, gas phase; reactants and products apart; ±0.8 kcal/mol)

reaction, reaction energy (kcal/mol)
O/C=C/NS.OC1=CSCC1 >> O/C=C/[NH2+][S-].O=C1CCSC1  4.3
O/C=C/NS.OC1=CSCC1 >> O=C[C@H](NS)[C@]1(O)CCSC1  -33.9
O/C=C/NS.OC1=CSCC1 >> O=C[C@H](NS)[C@@H]1SCC[C@H]1O  -33.4
O/C=C/NS.OC1=CSCC1 >> O[C@H](/C=N/S)[C@@]1(O)CCSC1  -35.5
O/C=C/NS.OC1=CSCC1 >> OC1(O/C=C/NS)CCSC1  -21.7
C/C=C1/[C@H]2[C@@H]1N2OC >> CC=C=C/C=N/OC  -45.9
CC1(C=N)COCO1 >> C/C(=C/N)COC=O  -18.0
CC1(C=N)COCO1 >> C=C(C=N)COCO  8.4
CC1(C=N)COCO1 >> CC(C)(C=N)OC=O  -17.2